Computed reactions and their energies (gas phase, no zero-point energy; reactants and products apart; from a machine-learned potential, ±0.7 kcal/mol)

reactant: C=C=NC(CC)CC=C
product: C=C/C=C/CC.CC#N
reaction energy: -11.7 kcal/mol

reactant: C=C=NC(CC)CC=C
product: C=CC/C=C\C.CC#N
reaction energy: -6.5 kcal/mol

reactant: C=C=NC(CC)CC=C
product: C=C.C=CC/C=N/C=C
reaction energy: 19.9 kcal/mol

reactant: C=C=NC(CC)CC=C
product: C=C/N=C/CC.C=C=C
reaction energy: 27.4 kcal/mol

reactant: C=C=NC(CC)CC=C
product: C#CN1CCCC1CC
reaction energy: 1.8 kcal/mol


reactant: C=C(C)C(C)(S)NC(N)=O
product: C=C(C)C(C)=S.N=C(N)O
reaction energy: 24.9 kcal/mol

reactant: C=C(C)C(C)(S)NC(N)=O
product: C=C(C)C(C)=S.NC(N)=O
reaction energy: 10.0 kcal/mol

reactant: C=C(C)C(C)(S)NC(N)=O
product: CC1(C)SC1(C)NC(N)=O
reaction energy: -8.4 kcal/mol

reactant: C=C(C)C(C)(S)NC(N)=O
product: C[C@@H]1CS[C@@]1(C)NC(N)=O
reaction energy: -5.8 kcal/mol


reactant: Br[C@@]12CN[C@@H]1C2.C#CC(=S)CC
product: C=C=C(CC)S[C@H]1[C@H]2NC[C@]21Br
reaction energy: -23.7 kcal/mol